Computed reactions and their energies (gas phase, no zero-point energy; ±0.6 kcal/mol)

Start: CC[Si@H](O)[C@H]1SC1=S

| product | reaction energy (kcal/mol) | kind |
|---|---|---|
| CC[SiH](O)C(=S)C=S | 1.6 |  |
| CC[Si](=[OH+])CC(=S)[S-] | 15.4 |  |
| CC[SiH](O)C(S)=C=S | -1.2 |  |